[1,3] hydrogen shift: 10 computed examples (gas phase, electronic energies; closed-shell steps only)

barrier, reaction energy in kJ/mol
CP(C)CC(C)([O-])O>>CP(C)[CH-]C(C)(O)O  166 ± 2  78 ± 2
CC([O-])(O)CCCl>>[CH2-]C(O)(O)CCCl  195 ± 2  130 ± 2
CC([O-])(O)CO>>CC(O)(O)[CH-]O  225 ± 1  171 ± 1
CCO[C@](N)([SiH3])[Si@@H](F)CC>>CCO[C@]([NH3+])([SiH2-])[Si@@H](F)CC  237 ± 3  180 ± 3
CC(=S)N(CN)CO>>C=C(S)N(CN)CO  257 ± 2  87 ± 2
CC1=CCCC(=O)C1=O>>CC1=CCC=C(O)C1=O  281 ± 2  -31 ± 2
C=CNC(C)(OC)OC>>C/C=N/C(C)(OC)OC  287 ± 3  -4 ± 3
C/C=N/[C@]1(O)CCO[C@@H]1O>>C=CN[C@]1(O)CCO[C@@H]1O  294 ± 3  17 ± 3
NOCC(=O)C(O)O>>NO/C=C(/O)C(O)O  300 ± 2  39 ± 2
O=C(Cl)C(=O)C(=O)CBr>>O=C(Cl)C(=O)/C(O)=C/Br  319 ± 3  0 ± 3